Addition: 25 computed examples (electronic energies, gas phase; relative to separate molecules; closed-shell steps only)

barrier, reaction energy in kJ/mol
C=CC(=O)OC.c1ccoc1 | CO/C(O)=C\Cc1ccco1 | 325 ± 2 | 5 ± 2
COC(=O)/C=C/C1CO1.O | COC(=O)C[C@H](O)[C@H]1CO1 | 203 ± 2 | -59 ± 2
C=CC(=C)OC.COC(=O)/C=C/N | C=C=C(CC(O)(/C=C/N)OC)OC | 235 ± 4 | 114 ± 4
COC(=O)/C=C/c1ccccc1.[SiH4] | COC(=O)C([SiH3])/C=C1\C=CC=CC1 | 278 ± 4 | 16 ± 4
COC(=O)/C=C/C#N.Cl | COC(=O)C(Cl)CC#N | 211 ± 3 | -58 ± 3
COC/C=C/C(=O)OC.[SiH4] | COCC([SiH3])/C=C(/O)OC | 319 ± 3 | -4 ± 3
C=CC/C=C\C(=O)OC.[SiH4] | C=CCC/C=C(/OC)O[SiH3] | 146 ± 3 | -96 ± 3
COCCS.Fn1osoc(=S)o1 | COCCSC1(S)OSON(F)O1 | 79 ± 4 | -59 ± 4
COC(=O)/C=C/Br.c1c[nH]cn1 | COC(=O)[C@H](CBr)[C@@H]1C=NC=N1 | 210 ± 4 | -44 ± 4
C=[N+](C)[O-].COC(=O)/C=C/O | COC(=O)/C=C(/O)CN(C)O | 157 ± 3 | -108 ± 3
C1=CCC=C1.COC(=O)/C=C\F | COC(=O)C(CF)C1C=CC=C1 | 145 ± 4 | -105 ± 4
COC(=O)/C=C/Br.CS | CO/C(O)=C/C(Br)CS | 243 ± 3 | -11 ± 3
COC(=O)/C=C/C=O.O=CO | COC(=O)C(CC=O)OC=O | 156 ± 2 | -47 ± 2
C1=CCCSN=1.CSC(C)[SiH3] | CSC(C)[SiH2]N1C=CCCS1 | 74 ± 3 | -310 ± 3
C#CC/C=C\C(=O)OC.P | C#CC/C=C\C(O)(P)OC | 222 ± 3 | 41 ± 3
C=P.COC(=O)/C=C/c1ccco1 | C=PC1CC=C(/C=C/C(=O)OC)O1 | 166 ± 4 | -29 ± 4
COC(=O)/C=C/C=O.O=CO | COC(O)(/C=C/C=O)OC=O | 61 ± 2 | 26 ± 2
COC(=O)/C=C/c1ccc(OC)cc1.Cl | CO/C(O)=C/C(Cl)c1ccc(OC)cc1 | 71 ± 4 | 49 ± 4
C=C1CC1=C.CC(=N)N=S | C=C1C(=C)C1S/N=C(/C)N | 84 ± 9 | -200 ± 9
COC(=O)/C=C/c1ccco1.F | COC(=O)C(F)Cc1ccco1 | 245 ± 4 | -15 ± 4
COC(=O)/C=C/N(C)C.S | COC(=O)CC(S)N(C)C | 114 ± 3 | -47 ± 3
CO/C=C\C(=O)OC.S | CO/C=C\C(O)(S)OC | 149 ± 3 | 36 ± 3
CC/C=C/C(=O)OC.Cl | CCCC(Cl)C(=O)OC | 194 ± 3 | -56 ± 3
COC(=O)/C=C\C=O.F | COC(=O)C(F)/C=C\O | 116 ± 3 | -21 ± 3
C#CC(=O)F.C#CNSCS | C#CC(O)(F)C=C=NSCS | 108 ± 3 | -86 ± 3